Calculated reaction energies (electronic energies, gas phase; from a machine-learned potential, ±3 kJ/mol)

reactant: CC(=O)[C@@H](S)[C@H]1CC1=O
product: C[C@]1(O)S[C@H]1[C@H]1CC1=O
reaction energy: 37 kJ/mol

reactant: CC(=O)[C@@H](S)[C@H]1CC1=O
product: C=C(O)/C=C(\S)C(C)=O
reaction energy: -86 kJ/mol

reactant: CC(=O)[C@@H](S)[C@H]1CC1=O
product: CC(=O)[C@H]1SC(=O)[C@@H]1C
reaction energy: -170 kJ/mol

reactant: CC(=O)[C@@H](S)[C@H]1CC1=O
product: CC(=O)[C@H]1S[C@]2(O)C[C@H]12
reaction energy: -24 kJ/mol

reactant: CC(=O)[C@@H](S)[C@H]1CC1=O
product: CC(=O)/C(S)=C/CC=O
reaction energy: -91 kJ/mol

reactant: CC(=O)[C@@H](S)[C@H]1CC1=O
product: C/C(O)=C(\S)C1CC1=O
reaction energy: 19 kJ/mol